Calculated start, saddle point and product (gas phase, electronic energies; ±0.03 eV)

C=C(CN)C(=C=O)OC → C=C(C=[NH2+])/C(=C/[O-])OC ([1,4] hydrogen shift)

18
reactant, positions in Å
C 1.502 0.177 0.605
C 0.451 0.001 -0.204
C 0.396 -1.058 -1.275
N 1.698 -1.661 -1.517
C -0.734 0.841 -0.081
C -1.743 0.803 -0.951
O -2.627 0.803 -1.707
O -0.863 1.762 0.943
C -1.346 1.168 2.147
H 2.364 -0.466 0.524
H 1.496 0.963 1.347
H -0.050 -0.613 -2.177
H -0.287 -1.848 -0.953
H 2.332 -0.976 -1.908
H 1.614 -2.410 -2.189
H -1.310 1.943 2.907
H -2.373 0.825 2.020
H -0.715 0.330 2.443

18
transition state, 1.23 eV above the reactant
C 1.954 0.041 0.753
C 0.809 -0.138 0.053
C 0.750 -1.202 -0.962
N 1.626 -1.179 -1.967
C -0.449 0.509 0.184
C -1.340 0.160 -0.822
O -2.495 0.385 -1.139
O -0.648 1.457 1.141
C -1.918 1.363 1.779
H 2.826 -0.564 0.553
H 1.983 0.748 1.569
H -0.693 -0.622 -1.474
H 0.336 -2.171 -0.715
H 2.071 -0.307 -2.199
H 1.689 -1.934 -2.625
H -1.935 2.134 2.543
H -2.724 1.522 1.062
H -2.039 0.381 2.241

18
product, 1.11 eV relative to the reactant
C 1.895 0.085 0.807
C 0.810 -0.074 -0.019
C 0.905 -1.270 -0.836
N 1.658 -1.277 -1.925
C -0.446 0.548 0.054
C -1.383 0.309 -0.990
O -2.521 0.753 -1.110
O -0.654 1.436 1.066
C -1.888 1.262 1.765
H 2.798 -0.483 0.637
H 1.819 0.697 1.695
H -0.951 -0.354 -1.777
H 0.444 -2.198 -0.531
H 2.064 -0.414 -2.245
H 1.810 -2.109 -2.466
H -1.893 2.008 2.553
H -2.732 1.401 1.095
H -1.930 0.263 2.205

Bond lengths, start to saddle to product (Å; atoms in order): C3-H12 1.10, 1.64, 2.27; C6-H12 2.52, 1.21, 1.11